Loss of methane: 6 computed examples (gas phase, electronic energies; closed-shell steps only)

barrier in kcal/mol
CC1NC(=N)C(=O)C(=O)O1 | C.N=C1N=COC(=O)C1=O | 103.9 ± 0.7
C[Si](C)(C)N | C.C=[Si](C)N | 89.1 ± 0.4
CC(N)(F)C#CCOO | C.N=C(F)C#CCOO | 108.3 ± 0.6
CCCC(C)(CC)C(C)=N | C.CCCC(C)(C#N)CC | 97.8 ± 0.7
CCP[C@H]1C[C@@H]1C | C.C=P[C@H]1C[C@@H]1C | 90.2 ± 2.1
CS/C(O)=C(/C)C(C)F | C.C/C(F)=C(/C)C(O)=S | 63.0 ± 2.1